[1,2] hydrogen shift: 6 computed examples (electronic energies, gas phase; closed-shell steps only; ±3 kJ/mol)

(barrier, reaction energy; kJ/mol)
C[C@@H]1CO[C@](C)(OC#CS)C1>>C[C@@H]1CO[C@](C)([O+]=C=C[S-])C1  176  +80
O=C1CSNC(Br)=N1>>[O-]C1=NC(Br)=N[SH+]C1  258  +121
C/N=C(/C=C=C[SiH3])C(C)=O>>C=[NH+]/C(C=C=C[SiH3])=C(/C)[O-]  266  +54
SC1=CC=NCC1>>SC1=CC=[NH+][CH-]C1  270  +93
CCCC1C=NN=C1>>CCCC1[C]NN=C1  312  +114
CC1=C(F)C(C(C)C)NC1>>CC1=C(F)C(C(C)C)[NH2+][CH-]1  320  +220